Calculated barriers (gas phase, electronic energies; from a machine-learned potential)

Start: CC(C)/C(=C/Cl)C(N)C=S

| product | barrier (kcal/mol) |
|---|---|
| CC(C)/C(=C/Cl)C1(N)CS1 | 35.5 ± 0.7 |
| CC(C)/C(=C/Cl)[C@H]1N[C@H]1S | 45.3 ± 0.7 |
| CC(C)/C(=C/N)C(Cl)C=S | 48.5 ± 0.7 |
| CC(C)/C(=C/Cl)C([NH3+])[C-]=S | 61.2 ± 0.7 |
| CC(C)[C@]1(CCl)N[C@H]1C=S | 79.0 ± 0.7 |

Start: B[C@H](CC)C[C@](Br)(C#C)PC

| product | barrier (kcal/mol) |
|---|---|
| BC(CC)CC(Br)=C=C.C=P | 43.9 ± 0.8 |
| BC1CCCC(PC)=C(Br)C1 | 86.2 ± 0.8 |

Start: O=C(N=S)N1CC1

| product | barrier (kcal/mol) |
|---|---|
| O=C=NSN1CC1 | 25.5 ± 2.1 |
| C=[N+]1CSN=C1[O-] | 36.0 ± 2.1 |
| C1=NC1.O=C=NS | 36.7 ± 2.1 |
| S=NC1=NCCO1 | 44.8 ± 2.1 |
| O=C=NCCN=S | 47.5 ± 2.1 |

Start: C=CCC(N)(N)O

| product | barrier (kcal/mol) |
|---|---|
| C=CCC(N)=O.N | 41.8 ± 0.5 |
| C=CCC(=N)N.O | 45.5 ± 0.5 |
| C=CC.N=C(N)O | 53.4 ± 0.5 |
| C=CCC(=N)O.N | 56.1 ± 0.5 |
| C=CC.NC(N)=O | 68.3 ± 0.5 |
| C=C/C=C(\N)O.N | 72.6 ± 0.5 |